Isomers by computed energy, kcal/mol (gas phase, electronic energies; best shapes found; machine-learned potential, ±0.6 kcal/mol)

C[C@@H]1C(=O)[C@@H](C)C[C@@]1(C)Cl  0.0
C=CC(=O)C(C)C(C)(C)Cl  20.0
C=C=C(O)C(C)C(C)(C)Cl  44.6
CC(C1=CCO1)C(C)(C)Cl  45.1

COCC=C=C(O)Cl  0.0
COCC1OC=C1Cl  0.8
COC(C#CCl)CO  3.7
COCC(O)C#CCl  5.3
COCC1O/C1=C/Cl  5.9